Calculated start, saddle point and product (gas phase, electronic energies; ±0.9 kcal/mol)

F[B-](F)(F)/[O+]=C/Cc1ccco1 → F[B-](F)(F)[O+]1C=C[C@H]2OC=C[C@H]21

18
reactant, positions in Å
C -0.2 1.2 1.1
C 0.4 -0.1 1.3
O -0.6 1.6 -0.0
C 0.5 -1.1 0.2
C 0.2 -1.0 -1.2
C 0.4 -2.3 -1.7
C 0.9 -3.1 -0.6
O 0.9 -2.3 0.5
H -0.2 1.9 1.9
H 1.4 0.0 1.7
H -0.1 -0.6 2.2
H -0.2 -0.2 -1.7
H 0.3 -2.7 -2.7
H 1.2 -4.1 -0.5
B -1.2 3.2 -0.1
F -2.2 3.1 0.9
F -0.2 3.9 0.2
F -1.7 3.2 -1.3

18
transition state, 52.8 kcal/mol above the reactant
C -0.4 1.1 1.3
C 0.1 -0.2 1.5
O -0.6 1.5 0.1
C 0.4 -1.0 0.3
C 0.2 -0.9 -1.1
C 0.5 -2.2 -1.7
C 0.9 -3.0 -0.6
O 0.8 -2.3 0.5
H -0.7 1.7 2.1
H 1.3 -0.3 0.6
H 0.3 -0.6 2.4
H -0.0 0.0 -1.6
H 0.5 -2.4 -2.7
H 1.2 -4.0 -0.6
B -1.1 3.0 -0.1
F -2.1 3.2 0.8
F 0.0 3.8 0.2
F -1.5 3.1 -1.4

18
product, 11.8 kcal/mol relative to the reactant
C -0.7 0.6 1.4
C 0.4 -0.0 1.8
O -0.8 0.6 -0.0
C 1.2 -0.5 0.7
C 0.4 -0.0 -0.6
C 0.2 -1.3 -1.3
C 0.6 -2.3 -0.5
O 1.3 -1.9 0.6
H -1.5 1.0 1.9
H 2.3 -0.1 0.7
H 0.7 -0.1 2.9
H 0.9 0.8 -1.1
H -0.4 -1.4 -2.2
H 0.6 -3.4 -0.7
B -1.3 2.0 -0.8
F -2.5 2.2 -0.1
F -0.3 2.9 -0.5
F -1.5 1.6 -2.0

Changing bonds at start, saddle and product (Å; atoms numbered as listed): C2–H10 1.10, 1.49, 2.18; O3–C5 2.94, 2.83, 1.49; C4–H10 2.14, 1.19, 1.09